[1,3] hydrogen shift, calculated barrier and reaction energy (gas phase, electronic energies; closed-shell steps only; machine-learned potential)

(barrier, reaction energy; kcal/mol)
CC[C@H](C(N)=S)[C@@H](Cl)SC | CC[C@H](C(=N)S)[C@@H](Cl)SC | 44.4 ± 0.7 | 14.1 ± 0.7
C=C(CF)C(=O)NC | C=C(CF)/C(O)=N\C | 46.9 ± 0.6 | 15.8 ± 0.6
C=C(N)C(C)=C=C(N)Br | C=C(N)/C(C)=C/C(=N)Br | 49.6 ± 0.6 | -20.2 ± 0.6
NC(=O)CC(=O)[SiH3] | NC(=O)CC(O)=[SiH2] | 61.0 ± 0.5 | 23.6 ± 0.5
O/C=C\CBr | O=CCCBr | 63.3 ± 0.3 | -6.2 ± 0.4
C/N=C(\C)C(S)CN | CN/C(C)=C(/S)CN | 65.0 ± 0.6 | 4.6 ± 0.6
N#CCC=O | N#C/C=C\O | 66.6 ± 0.4 | 0.4 ± 0.3
O=C(CCO)CC(F)(F)F | OCC/C(O)=C\C(F)(F)F | 66.8 ± 0.7 | 9.1 ± 0.7
O=C(CCO)CC(F)F | OCC/C(O)=C\C(F)F | 67.5 ± 0.6 | 12.5 ± 0.6
CC/C=C/N[N+](=O)[O-] | CCC/C=N/[N+](=O)[O-] | 67.9 ± 0.6 | -1.2 ± 0.6
COP(=O)(/C=C/CSC)OC | COP(O)(=C=CCSC)OC | 69.8 ± 0.8 | 50.9 ± 0.8
CC(=O)S(C)=O | C=C(O)S(C)=O | 73.7 ± 0.4 | 8.7 ± 0.4
NC(=O)/C=C\CB(O)O | NC(O)=C=CCB(O)O | 74.6 ± 0.6 | 45.1 ± 0.6
O=C(Cl)CCCO | OCC/C=C(/O)Cl | 77.0 ± 0.5 | 19.2 ± 0.5
CC#CCC(=O)F | CC#C/C=C(\O)F | 77.9 ± 0.5 | 16.0 ± 0.5